Computed reactions and barriers (electronic energies, gas phase; products apart; machine-learned potential)

N=C[Si@H]1[CH2:1][C@@H:2]1[NH2:3]>>N=C[SiH]([CH3:1])[CH:2]=[NH:3]
broken C1–C2, N3–H4; formed C1–H4
reaction energy -21.1 ± 0.5 kcal/mol   Ea = 36.8 ± 2.0 kcal/mol

N=C[Si@H:1]1C[C@@H]1[NH2:2]>>N=C[Si-:1]1CC1[NH3+:2]
broken Si1–H3; formed N2–H3
reaction energy +30.2 ± 0.4 kcal/mol   Ea = 47.1 ± 0.4 kcal/mol

N=C[Si@H:1]1C[C@@H:2]1[NH2:3]>>N=C[SiH2:1]C[CH:2]=[NH:3]
broken Si1–C2, N3–H4; formed Si1–H4
reaction energy -18.5 ± 0.5 kcal/mol   Ea = 56.2 ± 0.5 kcal/mol

N=[CH:1][Si@@H:2]1[C@@H](N)[CH2:3]1>>N=[C:1]=[SiH:2]C(N)[CH3:3]
broken C1–H4, Si2–C3; formed C3–H4
reaction energy +9.3 ± 0.4 kcal/mol   Ea = 68.5 ± 0.4 kcal/mol

O[B:3](O)[O:2][CH2:1][Br:4]>>O[B:3](O)[Br:4].[CH2:1]=[O:2]
broken C1–Br4, O2–B3; formed B3–Br4
reaction energy +26.8 ± 0.4 kcal/mol   Ea = 37.6 ± 0.4 kcal/mol

O[B:3](O)[O:2][CH2:1]Br>>Br[CH:1]=[O:2].O[BH:3]O
broken C1–H4, O2–B3; formed B3–H4
reaction energy +46.6 ± 0.4 kcal/mol   Ea = 79.5 ± 0.4 kcal/mol

C/C(C(S)=[CH2:1])=C(\C=O)[SH:2]>>C/C(C(C=O)=[S:2])=C(\S)[CH3:1]
broken S2–H3; formed C1–H3
reaction energy -1.1 ± 0.6 kcal/mol   Ea = 23.5 ± 0.6 kcal/mol

C=C(S)/[C:1](C)=C(\[SH:2])[CH:3]=[O:4]>>C=C(S)[C@:1]1(C)C(=[S:2])[C@@H:3]1[OH:4]
broken S2–H5; formed C1–C3, O4–H5
reaction energy +30.9 ± 0.6 kcal/mol   Ea = 35.9 ± 0.7 kcal/mol

C=[C:1](/C(C)=C(/C=O)[SH:3])[SH:2]>>C=[C:1]=C(C)C(C=O)=[S:3].[SH2:2]
broken C1–S2, S3–H4; formed S2–H4
reaction energy +31.6 ± 0.6 kcal/mol   Ea = 48.2 ± 0.6 kcal/mol

C/[C:3](=C(\C=O)[SH:4])[C:2](S)=[CH2:1]>>C[C@:3]1(C(C=O)=[S:4])[CH2:1][C@@H:2]1S
broken S4–H5; formed C1–C3, C2–H5
reaction energy +8.4 ± 0.6 kcal/mol   Ea = 56.3 ± 2.1 kcal/mol

C=C(S)/[C:1](C)=C(/C=O)[SH:2]>>C=C(S)[CH:1](C)C(C=O)=[S:2]
broken S2–H3; formed C1–H3
reaction energy +3.5 ± 0.6 kcal/mol   Ea = 67.5 ± 2.1 kcal/mol